Calculated reaction energies (electronic energies, gas phase; products apart; ±0.7 kcal/mol)

Reactions of C=C(S)OOCC
  CC(=O)S.CC=O   energy change -70.6 kcal/mol  (loss of acetaldehyde)
  CCOOC(C)=S   energy change -12.6 kcal/mol  ([1,3] hydrogen shift)

Reactions of CN1C[C@](C)(C(=O)Cl)C[C@@H]1O
  CNCC(C)(CC=O)C(=O)Cl   energy change +8.9 kcal/mol
  CN1C=CC(C)(C(=O)Cl)C1.O   energy change +14.4 kcal/mol  (loss of water)
  C[NH+]1[CH-]C(C)(C(=O)Cl)CC1O   energy change +50.4 kcal/mol  ([1,2] hydrogen shift)
  CN(C=O)CC(C)(C)C(=O)Cl   energy change -7.8 kcal/mol

Reactions of C/C(=C\C=C=N)C(C)NN
  C=C(/C=C\C=N)C(C)NN   energy change -3.3 kcal/mol  ([1,5] hydrogen shift)
  C/C=C(C)\C=C/C(=N)NN   energy change -19.9 kcal/mol  ([1,5] shift of a group)
  C[C@]1(/C=C\C=N)C[C@@H]1NN   energy change +2.0 kcal/mol